Loss of ketene: 4 computed examples (gas phase, electronic energies; products apart; closed-shell steps only; machine-learned potential, ±0.02 eV)

reaction energy in eV
C=C(O)CCN | C=C=O.CCN | 0.74
C#CO[C@H]1COCC[C@@H]1C | C=C=O.CC1C=COCC1 | -0.84
C=C(O)CC(F)F | C=C=O.CC(F)F | 0.65
C=C(O)Cc1ccncc1 | C=C=O.Cc1ccncc1 | 0.69